Calculated barriers (gas phase, no zero-point energy; relative to separate molecules)

# CNC#CF.OC1=C2ON2SO1
  C[NH+]=C=C(F)C1(O)OSN=C1[O-]   activation energy -1.3 ± 0.8 kcal/mol
# C=C[C@H]1C=C(Cl)[C@@]1(C)S
  C/C=C\C=C(\Cl)C(C)=S   activation energy 29.1 ± 0.6 kcal/mol
  C/C=C/C=C(/Cl)C(C)=S   activation energy 33.5 ± 0.6 kcal/mol
# Br[C@]12N[C@H]1NO2.CC(C)=N[SiH3]
  CC(C)=N[SiH2]N[C@@H]1N[C@@]1(O)Br   activation energy 20.4 ± 0.8 kcal/mol
# C=NCC#CF.C[C@H]1N[C@H]1NO
  C=NC/C=C(\F)ON[C@@H]1N[C@@H]1C   activation energy 37.4 ± 0.8 kcal/mol  (addition)
# [SiH3]C1(C(=S)Cl)CCC1
  S=C=C1CCC1.[SiH3]Cl   activation energy 32.8 ± 0.6 kcal/mol
  C=CC/C([SiH3])=C(\S)Cl   activation energy 48.6 ± 2.1 kcal/mol
  S=CC1([SiH2]Cl)CCC1   activation energy 56.0 ± 0.6 kcal/mol
  ClC1S[SiH2]C12CCC2   activation energy 56.3 ± 0.6 kcal/mol
  SC(Cl)[SiH2]C1=CCC1   activation energy 64.9 ± 0.6 kcal/mol
  [SiH3]C(=C=S)CCCCl   activation energy 66.2 ± 0.6 kcal/mol
# N=C=C1CNPCO1
  N=CC1=[O+]C[P-]NC1   activation energy 35.8 ± 0.6 kcal/mol  ([1,5] hydrogen shift)
  N=C1CPNCC1=O   activation energy 50.2 ± 2.1 kcal/mol  ([1,3] shift of a group)
  C=PNCC(O)=C=N   activation energy 67.2 ± 0.6 kcal/mol
  N=CC12CN1PCO2   activation energy 70.7 ± 0.7 kcal/mol